Computed reactions and their energies (gas phase, no zero-point energy; reactants and products apart; from a machine-learned potential, ±0.6 kcal/mol)

# C=NOC1=CC1.NC(=C=S)CCl

| product | reaction energy (kcal/mol) |
|---|---|
| C=NO[C@@]12C[C@@H]1C([S-])=C(CCl)[NH2+]2 | -53 |
| C=NOC1(C(=S)C(=N)CCl)CC1 | -65 |

# C=C=C1CCN1.CC(F)C=O

| product | reaction energy (kcal/mol) |
|---|---|
| C=C(C1=CCN1)[C@@H](O)[C@H](C)F | -31 |
| C=C(OCC(C)F)C1=NCC1 | -32 |
| C=CC1(O/C=C(\C)F)CCN1 | -25 |

# COC(F)C(C)=S

| product | reaction energy (kcal/mol) |
|---|---|
| C/C(S)=C\F.C=O | 22 |
| C=C(S)C(F)OC | 3 |
| CO/C(F)=C(/C)S | 5 |
| CC(=S)C=O.CF | 12 |
| C.CC(=S)C(=O)F | -7 |